Computed reactions, easiest found (gas phase, no zero-point energy; products apart)

Reactions of C#C/C(C)=N/NCC

| product | reaction energy (kcal/mol) | barrier (kcal/mol) |
|---|---|---|
| C#CC(=C)[N-][NH2+]CC | 35 ± 1 | 45 ± 1 |
| C#CC(=C)N=N.CC | 25 ± 1 | 75 ± 2 |
| C.C#C[C]/N=N/CC | 43 ± 1 | 82 ± 1 |

* * *

Reactions of CCC#CN(C)CC

| product | reaction energy (kcal/mol) | barrier (kcal/mol) |
|---|---|---|
| C=C.CCC=C=NC | 10 ± 1 | 51 ± 1 |
| C=C.CCC#CNC | 23 ± 1 | 76 ± 1 |